Easiest computed reactions found for S/C=C/CCl, by partner (gas phase, electronic energies; relative to separate molecules; from a machine-learned potential)

| partner | products | barrier (eV) | reaction energy (eV) |
|---|---|---|---|
| dimethylborane | CB(C)C(CS)CCl | 0.23 ± 0.02 | -1.41 ± 0.02 |
| N,N-dimethylvinylamine | CC(S/C=C/CCl)N(C)C | 0.65 ± 0.03 | -0.89 ± 0.03 |
| cyclopentadiene | S=C[C@@H](CCl)[C@H]1C=CCC1 | 0.82 ± 0.03 | -0.88 ± 0.03 |
| hydrazoic acid | S[C@@H]1N=NN[C@H]1CCl | 0.91 ± 0.02 | -1.07 ± 0.02 |
| 1-methoxybutadiene | CO[C@@H]1C=CC[C@H](CCl)[C@H]1S | 1.09 ± 0.03 | -1.75 ± 0.03 |
| formic acid | OC(O)C(C=S)CCl | 1.25 ± 0.03 | -0.07 ± 0.02 |
| furan | S=C[C@@H](CCl)[C@@H]1CC=CO1 | 1.28 ± 0.03 | -0.38 ± 0.03 |
| phenol | O[C@]12C=C[C@H](C=C1)[C@@H](CCl)[C@@H]2S | 1.48 ± 0.04 | 0.03 ± 0.04 |
| hydrogen fluoride | FC(S)CCCl | 1.95 ± 0.02 | -0.61 ± 0.02 |
| hydrogen sulfide | SC(S)CCCl | 1.96 ± 0.09 | -0.88 ± 0.02 |